Computed reactions and their energies (gas phase, no zero-point energy; products apart; closed-shell steps only)

Reactions of O=C(Br)CC1(Cl)NO1

| product | reaction energy (kcal/mol) | kind |
|---|---|---|
| O=C(Cl)CC(=O)NBr | -42.9 ± 0.6 |  |
| O=C(Br)CC(=O)NCl | -36.6 ± 0.6 |  |
| N=C(CC(=O)Br)OCl | -9.2 ± 0.6 |  |
| Br.O=C=CC1(Cl)NO1 | 28.4 ± 0.6 | loss of hydrogen bromide |
| O=C(Br)/C=C(/Cl)NO | -9.9 ± 0.6 |  |

Reactions of CC[C@H]1O[C@@]1(C)CN

| product | reaction energy (kcal/mol) | kind |
|---|---|---|
| CCC(C)(C=O)CN | -16.8 ± 0.6 |  |
| CCC(=O)C(C)CN | -23.5 ± 0.6 |  |

Reactions of C#CC(=O)OSC#CF

| product | reaction energy (kcal/mol) | kind |
|---|---|---|
| C#CC(=O)OC(F)=C=S | -29.6 ± 0.6 | [3,3] sigmatropic shift |
| O=C1OS[C]C2(F)C=C12 | -6.7 ± 0.6 |  |
| [O-]C1=C=CC(F)=C=[S+]O1 | 6.0 ± 0.8 | ring closure (ring of 7) |

Reactions of COCC1=CCO1

| product | reaction energy (kcal/mol) | kind |
|---|---|---|
| C=CC(=O)COC | -27.3 ± 0.3 | ring opening |
| C=C1CCO1.C=O | 1.0 ± 0.3 | loss of formaldehyde |
| C#CCOC.C=O | 21.3 ± 0.3 | retro-[2+2] cycloaddition |
| C=C1C=CO1.CO | 15.5 ± 0.3 | loss of methanol |
| COC1=CCOC1 | -25.9 ± 0.3 |  |

Reactions of C=C(OC)C1=CS1

| product | reaction energy (kcal/mol) | kind |
|---|---|---|
| COC1=C(C=S)C1 | 0.9 ± 0.6 |  |
| COC1=C=CSC1 | -4.6 ± 0.6 | [1,3] shift of a group |
| CO[C@]12C[C@H]1C2=S | -6.6 ± 0.6 |  |
| C=C(C=C=S)OC | -28.8 ± 0.5 |  |
| C=C=C=CSOC | 5.2 ± 0.6 |  |

Reactions of C#CC(=C=C)/C=C/Cl

| product | reaction energy (kcal/mol) | kind |
|---|---|---|
| C#CC1=CC(Cl)C1=C | -6.0 ± 0.6 | ring closure (ring of 4) |
| C=C1C2=CC(Cl)C=C12 | 22.8 ± 0.6 |  |
| C#CCl.C=C=C=C=C | 51.9 ± 0.6 |  |